Calculated barriers (electronic energies, gas phase; ±2 kcal/mol)

Reactions of CC#CCN=C=C=S
→ C=C=C(C)C(=S)C#N: barrier 11.8 kcal/mol